Easiest reactions found, calculated (gas phase, electronic energies; relative to separate molecules; products apart, ions in contact; closed-shell steps only; ±2 kJ/mol)

# CC(C)(C)[SH+]Cc1ccc(F)cc1
1. C.CC(C)=[S+]Cc1ccc(F)cc1; barrier 244 kJ/mol, ΔE 45 kJ/mol  (loss of methane)


# C=CC/C=C\Cl.COCC#N
1. COC/C=N/C/C=C/C=C\Cl; barrier 175 kJ/mol, ΔE -28 kJ/mol  (addition)
2. C=CCCC(Cl)N=C=COC; barrier 195 kJ/mol, ΔE 33 kJ/mol  (addition)


# BNC(C)=C=CNC
1. BN/C(C)=C/C=N/C; barrier 185 kJ/mol, ΔE -88 kJ/mol  ([1,3] hydrogen shift)
2. BNC(C)C#C.C=N; barrier 244 kJ/mol, ΔE 107 kJ/mol
3. B=N.CC#CCNC; barrier 256 kJ/mol, ΔE 106 kJ/mol
4. BNC#C/C=N/C.C; barrier 368 kJ/mol, ΔE 100 kJ/mol  (loss of methane)
5. BN=C=C=CNC.C; barrier 454 kJ/mol, ΔE 104 kJ/mol  (loss of methane)